Computed reactions, easiest found (electronic energies, gas phase; reactants and products apart; closed-shell steps only; from a machine-learned potential)

OCCC#CF

| product | barrier (kcal/mol) | reaction energy (kcal/mol) | kind |
|---|---|---|---|
| C=C=CF.C=O | 44 ± 1 | +8 ± 1 | loss of formaldehyde |
| OC(F)=C1CC1 | 65 ± 1 | -18 ± 1 |  |
| C=CC#CF.O | 68 ± 1 | +11 ± 1 | loss of water |
| C=C=C(F)CO | 70 ± 1 | -13 ± 1 | [1,3] shift of a group |
| C=O.CC#CF | 94 ± 1 | +18 ± 1 | loss of formaldehyde |

* * *

C#CC(=O)B(C)N=C

| product | barrier (kcal/mol) | reaction energy (kcal/mol) | kind |
|---|---|---|---|
| CB=NCC=C=C=O | 21 ± 1 | -6 ± 1 | [3,3] sigmatropic shift |
| C=C1C=NB(C)C1=O | 73 ± 1 | -24 ± 1 |  |

* * *

C=C1CO[C@H]2CCC[C@@]12C

| product | barrier (kcal/mol) | reaction energy (kcal/mol) | kind |
|---|---|---|---|
| C[C@@]12CO[C@H]3[C@@H]1CC[C@]32C | 76 ± 2 | +10 ± 1 |  |
| C=C(C)C1(C)CCCC1=O | 91 ± 2 | -6 ± 1 |  |

* * *

CN1BC1C#N.O=C1C=NP1

| product | barrier (kcal/mol) | reaction energy (kcal/mol) | kind |
|---|---|---|---|
| CN1[BH-]([N+]2=CC(=O)P2)C1C#N | -4 ± 1 | -28 ± 1 | addition |
| CN1BC1=C=NC1(O)C2N=[PH]21 | 42 ± 1 | +24 ± 1 |  |

* * *

CC(O)N=C=N.S=CCN1CC1

| product | barrier (kcal/mol) | reaction energy (kcal/mol) | kind |
|---|---|---|---|
| C[C@H](N=C=N)O[C@@H](S)CN1CC1 | 20 ± 1 | -18 ± 1 | addition |
| CC(O)/N=C(/N)S/C=C\N1CC1 | 21 ± 1 | -23 ± 1 | addition |
| CC(O)N=C=NSCCN1CC1 | 52 ± 1 | -11 ± 1 | addition |

* * *

N#COCCl

| product | barrier (kcal/mol) | reaction energy (kcal/mol) | kind |
|---|---|---|---|
| O=C=NCCl | 64 ± 1 | -27 ± 1 | [1,3] shift of a group |
| C=O.N#CCl | 70 ± 1 | +12 ± 1 | loss of formaldehyde |